Lowest calculated barriers found (electronic energies, gas phase; reactants and products apart)

reactant: C/C(=C/F)PNC(C)(C)N
product: C/C(=C/F)P[N-]C(C)(C)[NH3+]
barrier: 47.6 ± 0.7 kcal/mol
reaction energy: 42.5 ± 0.7 kcal/mol

reactant: C/C(=C/F)PNC(C)(C)N
product: CC(C)=NP/C(C)=C\F.N
barrier: 52.0 ± 0.7 kcal/mol
reaction energy: 12.6 ± 0.7 kcal/mol

reactant: C/C(=C/F)PNC(C)(C)N
product: C/C(=C/F)PN.CC(C)=N
barrier: 54.9 ± 0.7 kcal/mol
reaction energy: 13.7 ± 0.7 kcal/mol

reactant: C/C(=C/F)PNC(C)(C)N
product: C=C(C)NP/C(C)=C\F.N
barrier: 76.5 ± 0.7 kcal/mol
reaction energy: 15.9 ± 0.7 kcal/mol

reactant: C/C(=C/F)PNC(C)(C)N
product: C.CC(=N)NP/C(C)=C\F
barrier: 85.7 ± 0.7 kcal/mol
reaction energy: 5.0 ± 0.7 kcal/mol


reactant: C#[N+][O-].S=C=NCc1ccco1
product: S=C=NCC1=C[C@H]2ON=C[C@H]2O1
barrier: 14.7 ± 0.8 kcal/mol
reaction energy: -30.4 ± 0.8 kcal/mol

reactant: C#[N+][O-].S=C=NCc1ccco1
product: S=C=NC[C@]12C=NO[C@H]1C=CO2
barrier: 16.0 ± 0.9 kcal/mol
reaction energy: -31.1 ± 0.9 kcal/mol

reactant: C#[N+][O-].S=C=NCc1ccco1
product: c1coc(C/N=c2\oncs2)c1
barrier: 16.6 ± 0.8 kcal/mol
reaction energy: -34.3 ± 0.9 kcal/mol

reactant: C#[N+][O-].S=C=NCc1ccco1
product: [O-]/N=C\N(C#[S+])Cc1ccco1
barrier: 24.7 ± 1.1 kcal/mol
reaction energy: 21.9 ± 2.2 kcal/mol

reactant: C#[N+][O-].S=C=NCc1ccco1
product: C#N.S=C=NC[C@]12OC=C[C@H]1O2
barrier: 50.0 ± 2.2 kcal/mol
reaction energy: -25.4 ± 0.9 kcal/mol


reactant: CC#CC(=N)[C-]1C2=C[NH+]21
product: CC#CC(=N)C#CC=N
barrier: 13.9 ± 0.7 kcal/mol
reaction energy: -85.2 ± 0.7 kcal/mol

reactant: CC#CC(=N)[C-]1C2=C[NH+]21
product: C#CC(=N)C(=N)C#CC
barrier: 16.6 ± 0.6 kcal/mol
reaction energy: -87.0 ± 0.7 kcal/mol